Hydrogen shift, calculated (gas phase, no zero-point energy; closed-shell steps only; ±0.03 eV)

reaction energy, barrier in eV
FC1=C(S)CC2=C(Cl)N2CO1>>FC1=C(S)CC2[C-](Cl)[N+]2=CO1  +0.33  2.13
CC1=NCN[C@H](C)[C@H]1C=N>>CC1=C(C=N)C(C)[NH2+]C[N-]1  +1.10  2.33
CCCC1=CCC(C)NC1>>CCCC1=C[CH-]C(C)[NH2+]C1  +2.38  3.05
NC1=CCCC1=S>>[NH2+]=C1CCC=C1[S-]  +0.49  3.28
CN1C(=O)C[C@H](N)O[C@@H]1CCl>>C[NH+]1C([O-])=CC(N)OC1CCl  +1.65  3.36
COC1=CC(C)NB1>>COC1=CC(C)=[NH+][BH2-]1  +0.43  3.41
CC(C#N)c1ccc(N)cc1>>CC(C#N)C1=CCC(=N)C=C1  +1.19  3.52
N#CCCc1ccc(N)cc1>>N#CCCC1=CCC(=N)C=C1  +1.19  3.53
N#CC(C#N)Cc1ccc(N)cc1>>N#CC(C#N)CC1=CCC(=N)C=C1  +1.23  3.53
N#CC(Br)Cc1ccc(N)cc1>>N#CC(Br)CC1=CCC(=N)C=C1  +1.24  3.54